Lowest calculated barriers found (gas phase, electronic energies; products apart; closed-shell steps only; from a machine-learned potential)

**C=C(N)C1=C(C)CC1**
→ C=C(C)C(=C)C(=C)N: energy change -14 ± 2 kJ/mol, barrier 151 ± 2 kJ/mol
→ C=C1CC/C1=C(/C)N: energy change 3 ± 2 kJ/mol, barrier 167 ± 2 kJ/mol
→ CC12CCC1=C(N)C2: energy change 130 ± 2 kJ/mol, barrier 240 ± 3 kJ/mol
→ CC(=N)C1=C(C)CC1: energy change -17 ± 2 kJ/mol, barrier 261 ± 2 kJ/mol

* * *

**NCC(=O)C(O)C=O**
→ O=C1CN[C@H](O)[C@@H]1O: energy change -32 ± 2 kJ/mol, barrier 144 ± 2 kJ/mol
→ O=C1CN[C@H](O)[C@H]1O: energy change -15 ± 2 kJ/mol, barrier 159 ± 2 kJ/mol
→ NC/C(O)=C(\O)C=O: energy change -2 ± 2 kJ/mol, barrier 240 ± 2 kJ/mol
→ NC/C(O)=C/O.[C-]#[O+]: energy change 30 ± 2 kJ/mol, barrier 244 ± 2 kJ/mol
→ N/C=C1\O[C@H](O)[C@H]1O: energy change 89 ± 2 kJ/mol, barrier 247 ± 2 kJ/mol
→ NC=C=O.O/C=C/O: energy change 194 ± 2 kJ/mol, barrier 248 ± 2 kJ/mol
→ NCC(=O)/C(O)=C\O: energy change -10 ± 2 kJ/mol, barrier 262 ± 2 kJ/mol
→ NCC=O.O=CC=O: energy change 109 ± 2 kJ/mol, barrier 444 ± 3 kJ/mol
→ C=O.NCC(=O)C=O: energy change 111 ± 2 kJ/mol, barrier 462 ± 2 kJ/mol

* * *

**CC(C)C(=N)N([SiH3])C(C)N**
→ CC(N)N/C(=N/[SiH3])C(C)C: energy change -4 ± 3 kJ/mol, barrier 212 ± 3 kJ/mol
→ C/C=N/[SiH3].CC(C)C(=N)N: energy change 79 ± 3 kJ/mol, barrier 262 ± 3 kJ/mol
→ CC(C)C(=N)N[SiH3].CC=N: energy change 57 ± 3 kJ/mol, barrier 298 ± 3 kJ/mol
→ CC(C)=C(N)N([SiH3])C(C)N: energy change 48 ± 3 kJ/mol, barrier 376 ± 3 kJ/mol
→ C.CC(C)C(=N)N([SiH3])C=N: energy change 57 ± 3 kJ/mol, barrier 379 ± 9 kJ/mol

* * *

**C#CSCC#C/N=C/N**
→ C=C=C(C=C=S)/N=C/N: energy change -85 ± 3 kJ/mol, barrier 89 ± 3 kJ/mol
→ N/C=N/[C]C1=C[C]SC1: energy change 102 ± 9 kJ/mol, barrier 122 ± 3 kJ/mol

* * *

**C=CC1(C=C)OCCC1=C**
→ C=C1CCO[C@]12[C@H]1CC[C@H]12: energy change 41 ± 2 kJ/mol, barrier 241 ± 2 kJ/mol
→ C#C.C=CC1=C(C)CCO1: energy change 124 ± 2 kJ/mol, barrier 270 ± 2 kJ/mol
→ C=CC(C=C)=C(C)CC=O: energy change -18 ± 2 kJ/mol, barrier 307 ± 2 kJ/mol
→ C=C/C(=C\C)C(=C)CC=O: energy change -20 ± 2 kJ/mol, barrier 307 ± 2 kJ/mol
→ C=CC(=C)C(O)(C=C)C=C: energy change 42 ± 2 kJ/mol, barrier 342 ± 2 kJ/mol
→ C#C.C=C[C-]1[OH+]CCC1=C: energy change 441 ± 2 kJ/mol, barrier 415 ± 2 kJ/mol
→ C=CC12CCC=C1CCO2: energy change -63 ± 2 kJ/mol, barrier 441 ± 2 kJ/mol

* * *

**O=C1OS[C@H]2O[C@@H]12**
→ O=CC1SOC1=O: energy change -34 ± 2 kJ/mol, barrier 207 ± 3 kJ/mol
→ OC1=C2OC2SO1: energy change 270 ± 2 kJ/mol, barrier 335 ± 2 kJ/mol